Isomers, calculated energies in kcal/mol (gas phase, no zero-point energy; best shapes found; ±0.7 kcal/mol)

| isomer | energy |
|---|---|
| C=C/C(=C\C)[Se]C | 0.0 |
| C=CC(C=C)[Se]C | 3.4 |
| C=CC1([Se]C)CC1 | 8.2 |
| C[Se][C@@H]1C=C[C@@H]1C | 10.1 |
| C[Se][C@@H]1[C@@H]2CC[C@@H]21 | 15.3 |
| C=C1[C@@H](C)[C@H]1[Se]C | 18.8 |

---

| isomer | energy |
|---|---|
| N/C(C(=O)Cl)=C(/N)[SiH](N)O | 0.0 |
| N[C@@H](C(=O)Cl)[C@]1(N)N[Si@@H]1O | 42.2 |
| N=C1[C@@](N)([Si@@H](N)O)[C@]1(O)Cl | 52.1 |

---

| isomer | energy |
|---|---|
| CCB(C#N)/C(S)=C\OC | 0.0 |
| CCB(C#N)C(=S)COC | 5.5 |
| CC[B-](C#N)(C#[S+])COC | 18.6 |

---

| isomer | energy |
|---|---|
| CO/C=C1/SC1=C=C(C)Cl | 0.0 |
| C/C(Cl)=C\C(S)=C=C1CO1 | 0.0 |
| COC#CC(S)=C=C(C)Cl | 10.2 |